Computed barriers for different R in [R]C=NOC(=O)CC#CC (gas phase, no zero-point energy; products apart; lowest routes found; machine-learned potential, ±0.8 kcal/mol)

R = trifluoromethyl: CC#CCC(=O)O/N=C/C(F)(F)F → CC#CCC(=O)O.N#CC(F)(F)F

R,barrier / kcal/mol,reaction energy / kcal/mol
cyanomethyl,38,-30
acetoxy,45,-21
carboxy,36,-28
trifluoromethyl,37,-26
H,34,-33